Isomers by computed energy, kJ/mol (gas phase, electronic energies; best shapes found; machine-learned potential, ±3 kJ/mol)

| isomer | energy |
|---|---|
| CSB(C)C(C)COCS | 0 |
| C[BH-]1[S+](C)C1(C)COCS | 98 |
| C=C(COCS)[BH-](C)[SH+]C | 179 |

---

| isomer | energy |
|---|---|
| CC(N=O)C(=O)OB(O)O | 0 |
| O=NC(CB(O)O)C(=O)O | 106 |
| O=NC1CB(O)OC1(O)O | 129 |
| OB(O)CC1=NOC1(O)O | 137 |